Computed reactions, easiest found (gas phase, electronic energies; reactants and products apart; closed-shell steps only; machine-learned potential)

reactant: CO/N=C1\NS1.C[C@@H]1C[C@@H]1ON
product: CO/N=C(\NO[C@H]1C[C@H]1C)SN
barrier: 108 ± 4 kJ/mol
reaction energy: -171 ± 4 kJ/mol

* * *

reactant: C#CCC(=O)Cc1ccc(N)cc1
product: Nc1ccc(Cc2ccco2)cc1
barrier: 253 ± 4 kJ/mol
reaction energy: -123 ± 4 kJ/mol

reactant: C#CCC(=O)Cc1ccc(N)cc1
product: Nc1ccc(CC2C=C=CO2)cc1
barrier: 277 ± 4 kJ/mol
reaction energy: 174 ± 4 kJ/mol

reactant: C#CCC(=O)Cc1ccc(N)cc1
product: C#CCC(=O)CC1=CCC(=N)C=C1
barrier: 387 ± 4 kJ/mol
reaction energy: 119 ± 4 kJ/mol

* * *

reactant: C=CO.COCC=O
product: COCC(O)CC=O
barrier: 51 ± 1 kJ/mol
reaction energy: -114 ± 1 kJ/mol

reactant: C=CO.COCC=O
product: C=COC(O)COC
barrier: 158 ± 1 kJ/mol
reaction energy: -59 ± 1 kJ/mol

reactant: C=CO.COCC=O
product: CO/C=C/OCCO
barrier: 195 ± 2 kJ/mol
reaction energy: -13 ± 1 kJ/mol

reactant: C=CO.COCC=O
product: COCC(=O)CCO
barrier: 203 ± 1 kJ/mol
reaction energy: -121 ± 1 kJ/mol

reactant: C=CO.COCC=O
product: COCCOCC=O
barrier: 204 ± 1 kJ/mol
reaction energy: -51 ± 1 kJ/mol

reactant: C=CO.COCC=O
product: C=COC=O.COC
barrier: 294 ± 1 kJ/mol
reaction energy: -24 ± 1 kJ/mol

* * *

reactant: NO.O=CCOC(F)(F)F
product: ONC(O)COC(F)(F)F
barrier: 102 ± 3 kJ/mol
reaction energy: -79 ± 3 kJ/mol

reactant: NO.O=CCOC(F)(F)F
product: NOC(O)COC(F)(F)F
barrier: 140 ± 3 kJ/mol
reaction energy: -74 ± 3 kJ/mol

reactant: NO.O=CCOC(F)(F)F
product: COC(F)(F)F.O=C[NH2+][O-]
barrier: 213 ± 3 kJ/mol
reaction energy: 96 ± 3 kJ/mol

* * *

reactant: CCC(=O)CCC(=O)O
product: CCC1(O)CCC(=O)O1
barrier: 186 ± 2 kJ/mol
reaction energy: -3 ± 2 kJ/mol

reactant: CCC(=O)CCC(=O)O
product: CCC1(O)CC=C(O)O1
barrier: 209 ± 2 kJ/mol
reaction energy: 102 ± 2 kJ/mol

reactant: CCC(=O)CCC(=O)O
product: C/C=C1/CCC(O)(O)O1
barrier: 232 ± 2 kJ/mol
reaction energy: 80 ± 2 kJ/mol

reactant: CCC(=O)CCC(=O)O
product: C/C=C(/O)CCC(=O)O
barrier: 298 ± 2 kJ/mol
reaction energy: 55 ± 2 kJ/mol

reactant: CCC(=O)CCC(=O)O
product: CC/C(O)=C/CC(=O)O
barrier: 302 ± 2 kJ/mol
reaction energy: 56 ± 2 kJ/mol

reactant: CCC(=O)CCC(=O)O
product: CCC(=O)CC.O=C=O
barrier: 324 ± 2 kJ/mol
reaction energy: -15 ± 2 kJ/mol

reactant: CCC(=O)CCC(=O)O
product: CCC(=O)CC=C(O)O
barrier: 333 ± 2 kJ/mol
reaction energy: 93 ± 2 kJ/mol

reactant: CCC(=O)CCC(=O)O
product: CC1C(=O)CCC1(O)O
barrier: 346 ± 2 kJ/mol
reaction energy: 36 ± 2 kJ/mol

* * *

reactant: NC1CP1F.ON=C=S
product: [NH2+]=CCP(F)/C([S-])=N/O
barrier: 48 ± 3 kJ/mol
reaction energy: -119 ± 3 kJ/mol

* * *

reactant: C=[N+](C)[O-].CC(C)CC=O
product: CN(O)CC(C)(C)CC=O
barrier: 202 ± 3 kJ/mol
reaction energy: -82 ± 3 kJ/mol

* * *

reactant: O=CCF.c1c[nH]cn1
product: FC[C@@H]1O[C@@H]2C=N[C@H]1N2
barrier: 108 ± 3 kJ/mol
reaction energy: 42 ± 3 kJ/mol

reactant: O=CCF.c1c[nH]cn1
product: OC(CF)n1ccnc1
barrier: 176 ± 3 kJ/mol
reaction energy: -63 ± 3 kJ/mol

reactant: O=CCF.c1c[nH]cn1
product: F/C=C/OC1CN=CN1
barrier: 192 ± 3 kJ/mol
reaction energy: 48 ± 3 kJ/mol

reactant: O=CCF.c1c[nH]cn1
product: O=C(CF)C1N=CCN1
barrier: 220 ± 3 kJ/mol
reaction energy: -2 ± 3 kJ/mol

* * *

reactant: CC(=O)C(F)F.CP(C)C
product: CP(C)CC(C)(O)C(F)F
barrier: 309 ± 3 kJ/mol
reaction energy: -62 ± 3 kJ/mol

reactant: CC(=O)C(F)F.CP(C)C
product: CP(C)OC(C)(C)C(F)F
barrier: 335 ± 3 kJ/mol
reaction energy: -103 ± 3 kJ/mol

* * *

reactant: C=CC=C.CC(C)(C)CC=O
product: CC(C)(C)CC1CC=CCO1
barrier: 119 ± 2 kJ/mol
reaction energy: -99 ± 2 kJ/mol

reactant: C=CC=C.CC(C)(C)CC=O
product: C=CC(C)O/C=C\C(C)(C)C
barrier: 170 ± 2 kJ/mol
reaction energy: -18 ± 2 kJ/mol

* * *

reactant: C=C(F)C(C)N.CCN1CC1=N
product: CCN1C/C1=N/C[C@@H](F)[C@H](C)N
barrier: 353 ± 4 kJ/mol
reaction energy: -73 ± 4 kJ/mol

* * *

reactant: CC(O)ON=C=S
product: CC(=O)O.N#CS
barrier: 115 ± 2 kJ/mol
reaction energy: -201 ± 2 kJ/mol

reactant: CC(O)ON=C=S
product: CC1ON=C(S)O1
barrier: 167 ± 2 kJ/mol
reaction energy: -38 ± 2 kJ/mol

reactant: CC(O)ON=C=S
product: CC=O.ON=C=S
barrier: 209 ± 2 kJ/mol
reaction energy: 66 ± 2 kJ/mol

reactant: CC(O)ON=C=S
product: CC=O.O=NC=S
barrier: 246 ± 2 kJ/mol
reaction energy: 152 ± 9 kJ/mol

reactant: CC(O)ON=C=S
product: C=CO.O=NC=S
barrier: 280 ± 2 kJ/mol
reaction energy: 191 ± 9 kJ/mol